Calculated barriers (gas phase, electronic energies; from a machine-learned potential)

CC1=NC1C(C)C

| product | barrier (kcal/mol) | kind |
|---|---|---|
| CC#[N+][CH-]C(C)C | 54.0 ± 0.5 | ring opening |
| C=CC.CC1=CN1 | 72.9 ± 0.5 | loss of propene |
| CC(C)C1CC1=N | 80.4 ± 2.1 |  |